[2+2] cycloaddition, calculated (gas phase, no zero-point energy; relative to separate molecules)

reaction energy, barrier in kcal/mol
C=P.O=C=CCBr>>O=C1CPC1CBr  -39.0 ± 0.5  13.2 ± 0.5
C1=CCC=C1.C=CCC(C)=C=O>>C=CC[C@@]1(C)C(=O)[C@@H]2CC=C[C@@H]21  -27.9 ± 0.5  14.8 ± 0.5
C1=CCC=C1.CC=C=O>>C[C@@H]1C(=O)[C@H]2CC=C[C@@H]12  -25.5 ± 0.4  16.3 ± 0.4
C1=CCC=C1.C=CCC=C=O>>C=CC[C@@H]1C(=O)[C@H]2CC=C[C@@H]12  -25.8 ± 0.5  19.2 ± 0.5
C=CC=C.O=C=CCC(=O)O>>C=C[C@@H]1CC(=O)[C@@H]1CC(=O)O  -22.4 ± 0.4  19.3 ± 0.5
C=C/C=C/OC.CC=C=O>>C=C[C@@H]1[C@H](C)C(=O)[C@H]1OC  -18.4 ± 0.4  20.2 ± 0.5
C1=CCC=C1.CC(=O)OCC=C=O>>CC(=O)OC[C@@H]1C(=O)[C@H]2CC=C[C@H]21  -24.2 ± 0.5  22.4 ± 0.7
CC(F)=C=O.c1c[nH]cn1>>C/C(F)=C1/OC2NC=CN12  +12.5 ± 0.7  22.6 ± 0.7
C=CC(=C)OC.CC=C=O>>C=C(OC)[C@@H]1CC(=O)[C@H]1C  -27.5 ± 0.4  23.0 ± 0.5
C=CC(=C)OC.CC(O)=C=O>>C=C(OC)[C@@H]1CC(=O)[C@]1(C)O  -39.0 ± 0.5  23.8 ± 2.0
C=CC(=C)OC.O=C=CCc1ccco1>>C=CC1(OC)C/C(=C\Cc2ccco2)O1  -11.0 ± 0.6  24.4 ± 2.1
C=CO.CP(C)CC=C=O>>CP(C)C[C@@H]1C[C@@H](O)C1=O  -22.5 ± 0.7  29.5 ± 0.7
CC=C=O.O=CO>>C[C@@H]1C(=O)O[C@@H]1O  -17.4 ± 0.3  30.2 ± 0.3
C=COC.CC(=C=O)C(F)(F)F>>CO[C@@H]1C[C@](C)(C(F)(F)F)C1=O  -23.9 ± 0.8  34.3 ± 0.8
C#N.O=C=CCS>>O=C1N=CC1CS  -9.6 ± 0.5  40.8 ± 0.5